Computed activation energies (electronic energies, gas phase; relative to separate molecules; closed-shell steps only)

Reactions of C=C(SC)N(C)C(C)(C)Cl
1. C=C(C)N(C)C(=C)SC.Cl; Ea = 100 ± 3 kJ/mol  (loss of hydrogen chloride)
2. C=C(N=C(C)C)SC.CCl; Ea = 298 ± 3 kJ/mol  (loss of chloromethane)
3. C=C=[N+](C)C(C)(C)Cl.C[S-]; Ea = 328 ± 9 kJ/mol  (dissociation)
4. C=CN(C)C(C)(C)Cl.C=S; Ea = 331 ± 3 kJ/mol

Reactions of C#CC(=S)N=C.OCC1=NCC1
1. C#CC1=NCN2CCC2(CO)S1; Ea = 8 ± 4 kJ/mol  ([4+2] cycloaddition)
2. C=NC1=C=CN2CCC2(CO)S1; Ea = 47 ± 4 kJ/mol  ([4+2] cycloaddition)
3. C=NC(S)=C=COCC1=NCC1; Ea = 137 ± 4 kJ/mol  (addition)
4. C#C/C(S)=N/CC1CC(CO)=N1; Ea = 157 ± 4 kJ/mol  (addition)
5. C#CC(=S)N(C)C1(CO)CC=N1; Ea = 159 ± 4 kJ/mol  (addition)
6. C=NC(=S)/C=C/N1CC=C1CO; Ea = 162 ± 4 kJ/mol  (addition)

Reactions of COC/C(F)=C(\C)SC
1. C=C(F)C(C)SC.C=O; Ea = 211 ± 3 kJ/mol  (loss of formaldehyde)
2. COC=C=C(C)SC.F; Ea = 313 ± 3 kJ/mol  (loss of hydrogen fluoride)

Reactions of CC1ONCC1=C=N
1. C/C=C(\C#[NH+])CN[O-]; Ea = 179 ± 9 kJ/mol  (ring opening)
2. C/C=C(\C=N)CN=O; Ea = 234 ± 9 kJ/mol
3. C/C=C(/C=N)CN=O; Ea = 235 ± 9 kJ/mol
4. C=CONCC#CN; Ea = 272 ± 2 kJ/mol
5. CC=O.N=C=C=CN; Ea = 303 ± 3 kJ/mol  (loss of acetaldehyde)
6. C.N#CC1=CONC1; Ea = 341 ± 2 kJ/mol  (loss of methane)

Reactions of C/C([O-])=C1/C2=C(Cl)[NH+]21
1. CC(=O)C(=N)C#CCl; Ea = 29 ± 2 kJ/mol

Reactions of CC1=C(C=O)N1.OCS
1. CC1(OCS)N/C1=C/O; Ea = 56 ± 3 kJ/mol  (addition)
2. CC1(SCO)[NH2+]/C1=C/[O-]; Ea = 62 ± 3 kJ/mol  (addition)
3. CC1=C(C(O)OCS)N1; Ea = 160 ± 3 kJ/mol  (addition)

Reactions of CO[C@@H]1CC[C@H]([C@@H](C)F)S1
1. C=C[C@H]1CC[C@@H](OC)S1.F; Ea = 257 ± 3 kJ/mol  (loss of hydrogen fluoride)
2. C/C=C1\CCC(OC)S1.F; Ea = 263 ± 3 kJ/mol  (loss of hydrogen fluoride)
3. CO[C@H](CCC=S)[C@@H](C)F; Ea = 309 ± 3 kJ/mol
4. COC(=S)CCCC(C)F; Ea = 320 ± 9 kJ/mol
5. COC(S)CC/C=C(\C)F; Ea = 327 ± 3 kJ/mol
6. C.C[C@]1(F)S[C@@H]1CCC=O; Ea = 431 ± 3 kJ/mol  (loss of methane)

Reactions of C/C=C(\SC)C(C)(S)CCCl
1. CC[C@@]1(SC)S[C@@]1(C)CCCl; Ea = 203 ± 3 kJ/mol
2. CC[C@@]1(SC)S[C@]1(C)CCCl; Ea = 235 ± 9 kJ/mol
3. C=C(CCCl)/C(=C/C)SC.S; Ea = 264 ± 9 kJ/mol  (loss of hydrogen sulfide)
4. C=C/C(SC)=C(/C)CCCl.S; Ea = 271 ± 4 kJ/mol  (loss of hydrogen sulfide)
5. C.C=CC(=S)C(C)(S)CCCl; Ea = 292 ± 3 kJ/mol  (loss of methane)
6. C/C=C(\SC)C(C)=S.CCCl; Ea = 322 ± 3 kJ/mol
7. CC(C)C(=S)C(C)(S)CCCl; Ea = 340 ± 9 kJ/mol  ([1,3] shift of a group)